Computed reactions, easiest found (gas phase, no zero-point energy; products apart; from a machine-learned potential, ±0.02 eV)

C=CC(C)(C)C#CCCl
1. CC1C(=C=CCl)C1(C)C; barrier 2.24 eV; reaction energy 0.49 eV
2. C=CC1(C)C/C1=C/CCl; barrier 4.10 eV; reaction energy 0.01 eV


C[C@@H]1S[C@](O)(C=C=O)[C@H]1ON
1. C[C@H](S)[C@H](ON)C(=O)C=C=O; barrier 1.20 eV; reaction energy -0.55 eV


NC#CC(=O)OCO
1. C=O.NC#CC(=O)O; barrier 1.04 eV; reaction energy 0.73 eV  (loss of formaldehyde)
2. NC=C=C=O.O=CO; barrier 2.16 eV; reaction energy -0.08 eV  (loss of formic acid)
3. N=C=C=C(O)OCO; barrier 2.17 eV; reaction energy 0.91 eV  ([1,5] hydrogen shift)
4. N=C=CC(=O)OCO; barrier 3.45 eV; reaction energy -0.72 eV